C[Si](C)(C)C#N with 6 partners: lowest calculated barriers found (gas phase, no zero-point energy; relative to separate molecules; closed-shell steps only)

| partner | products | barrier (kcal/mol) | reaction energy (kcal/mol) |
|---|---|---|---|
| hydrogen sulfide | C[Si](C)(C)C(=N)S | 46.7 ± 0.5 | 4.9 ± 0.5 |
| trimethylphosphine | C/N=C(\P(C)C)[Si](C)(C)C | 80.8 ± 2.1 | 16.7 ± 0.7 |
| diazomethane | C[Si](C)(C)C1=NN=NC1 | 20.8 ± 0.6 | -4.0 ± 0.6 |
| nitric acid | C[Si](C)(C)C(=N)O[N+](=O)[O-] | 21.7 ± 0.7 | 10.8 ± 0.7 |
| hydroxyborane | C[Si](C)(C)/C=N/BO | 24.3 ± 0.6 | -14.5 ± 0.6 |
| pyrrole | C[Si](C)(C)C1=N[C@H]2C=C[C@@H]1N2 | 42.7 ± 0.8 | 33.3 ± 0.8 |